Reactions found by calculation (electronic energies, gas phase; products apart; ±0.02 eV)

reactant: CN[CH2:2]C(NN)[BH2:1]
product: C/[NH+]=[CH:2]/C(NN)[BH3-:1]
bonds: broken C2–H3; formed B1–H3
barrier: 0.43 eV
reaction energy: 0.03 eV

reactant: B[CH:1](CNC)N[NH2:2]
product: [BH2-]=[C:1](CNC)N[NH3+:2]
bonds: broken C1–H3; formed N2–H3
barrier: 1.50 eV
reaction energy: 0.65 eV


reactant: C[C@H:2](C#[CH:1])[C@@H:3](F)[SH:4]
product: C[CH:2]=C=[CH2:1].F[CH:3]=[S:4]
bonds: broken C2–C3, S4–H5; formed C1–H5
barrier: 1.82 eV
reaction energy: 0.86 eV

reactant: C#C[C@@H](C)[C@@H:1]([F:2])[SH:3]
product: C#CC(C)[CH:1]=[S:3].[FH:2]
bonds: broken C1–F2, S3–H4; formed F2–H4
barrier: 2.15 eV
reaction energy: 0.57 eV

reactant: C#C[C@@H:1](C)[C@H:2](S)[F:3]
product: C#C/[C:1](C)=[CH:2]/S.[FH:3]
bonds: broken C1–H4, C2–F3; formed F3–H4
barrier: 2.52 eV
reaction energy: 0.37 eV